Calculated reaction path (gas phase, electronic energies; machine-learned potential, ±0.7 kcal/mol)

N#CC(=C=C1CC1)SC(=O)F → N#CC#CC1(OC(F)=S)CC1 ([3,3] sigmatropic shift)

Reactant (Å):
N -0.661 0.164 -4.007
C -0.448 -0.193 -2.925
C -0.185 -0.681 -1.606
C -0.081 0.144 -0.586
C 0.010 0.970 0.387
C -0.632 1.653 1.525
C 0.858 1.782 1.280
S -0.036 -2.458 -1.601
C 0.260 -2.813 0.086
O 0.348 -2.111 1.029
F 0.389 -4.150 0.171
H -0.962 1.025 2.340
H -1.256 2.506 1.300
H 1.226 2.720 0.892
H 1.530 1.241 1.930

Transition state (Å), 37 kcal/mol above it:
N -0.720 0.189 -4.383
C -0.526 0.117 -3.242
C -0.284 -0.053 -1.864
C -0.180 0.723 -0.846
C 0.070 0.387 0.494
C -0.549 1.024 1.693
C 0.932 1.146 1.447
S -0.075 -2.112 -1.637
C 0.192 -2.079 0.002
O 0.255 -1.153 0.846
F 0.381 -3.256 0.565
H -0.856 0.358 2.484
H -1.189 1.869 1.498
H 1.331 2.077 1.078
H 1.579 0.559 2.080

Product (Å), at 7 kcal/mol:
N -1.862 1.440 -4.139
C -1.458 1.109 -3.103
C -0.976 0.723 -1.875
C -0.534 0.378 -0.806
C -0.026 0.018 0.488
C -0.038 1.024 1.600
C 1.265 0.588 0.994
S 1.340 -2.295 -0.877
C 0.255 -2.300 0.308
O -0.359 -1.292 0.914
F -0.198 -3.400 0.877
H -0.298 0.632 2.570
H -0.420 2.005 1.362
H 1.790 1.263 0.338
H 1.878 -0.095 1.561

Bond lengths, start to saddle to product (Å; atoms in order): C3–S8 1.78, 2.08, 3.93; C5–O10 3.17, 1.59, 1.42


CCC1=C(F)CC1(C)C → C=C(F)C(CC)=C(C)C (ring opening)

Reactant (Å):
C -0.341 2.504 0.475
C -0.260 1.290 1.399
C 0.375 0.105 0.765
C 1.461 -0.634 0.981
F 2.441 -0.558 1.885
C 1.268 -1.640 -0.101
C -0.025 -0.801 -0.411
C -1.319 -1.566 -0.192
C 0.011 -0.143 -1.781
H -0.936 2.289 -0.410
H 0.652 2.808 0.147
H -0.802 3.347 0.990
H -1.269 1.019 1.726
H 0.302 1.545 2.298
H 2.013 -1.643 -0.897
H 1.073 -2.660 0.233
H -1.309 -2.075 0.774
H -2.174 -0.888 -0.210
H -1.466 -2.311 -0.974
H -0.823 0.546 -1.909
H 0.938 0.415 -1.919
H -0.057 -0.896 -2.569

Transition state (Å), 38 kcal/mol above it:
C -0.552 2.349 0.984
C -0.281 0.964 1.568
C 0.398 0.057 0.592
C 1.639 -0.502 0.636
F 2.724 0.023 1.244
C 1.689 -1.718 -0.073
C -0.203 -0.602 -0.538
C -1.606 -1.132 -0.423
C 0.194 -0.259 -1.952
H -1.168 2.279 0.088
H 0.383 2.835 0.707
H -1.068 2.986 1.701
H -1.226 0.510 1.876
H 0.334 1.050 2.464
H 2.581 -2.029 -0.607
H 1.004 -2.503 0.208
H -1.839 -1.465 0.586
H -2.326 -0.356 -0.703
H -1.756 -1.963 -1.111
H -0.497 0.503 -2.334
H 1.203 0.142 -1.998
H 0.118 -1.120 -2.616

Product (Å), at -4 kcal/mol:
C -0.528 1.849 1.689
C -0.243 0.349 1.661
C 0.280 -0.123 0.320
C 1.737 -0.306 0.275
F 2.402 0.734 0.841
C 2.447 -1.341 -0.159
C -0.507 -0.336 -0.752
C -2.001 -0.193 -0.694
C -0.002 -0.713 -2.115
H -1.290 2.112 0.958
H 0.374 2.410 1.454
H -0.877 2.160 2.674
H -1.146 -0.206 1.917
H 0.492 0.109 2.428
H 3.522 -1.338 -0.088
H 1.940 -2.196 -0.574
H -2.385 -0.047 0.311
H -2.318 0.654 -1.307
H -2.475 -1.080 -1.119
H -0.535 -0.138 -2.873
H 1.065 -0.543 -2.229
H -0.203 -1.767 -2.320

Changing bonds at start, saddle and product (Å; atoms numbered as listed): C6–C7 1.57, 2.25, 3.18